Easiest reactions found, calculated (electronic energies, gas phase; products apart; machine-learned potential, ±3 kJ/mol)

{"reactant": "C=C=CC(O)(/C=C/C)NC", "reactions_kj_mol": [{"product": "C#CC.C/C=C/C(=O)NC", "reaction_energy": -32, "barrier": 155}, {"product": "C=C=CC(=O)/C=C/C.CN", "reaction_energy": 20, "barrier": 160, "type": "loss of methylamine"}, {"product": "C=C=C/C(O)=C/CC.C=N", "reaction_energy": 58, "barrier": 228}, {"product": "C=C=C/C(O)=C\\CC.C=N", "reaction_energy": 66, "barrier": 235}, {"product": "C=C/C=C(O)/C=C/C.C=N", "reaction_energy": -7, "barrier": 237}]}